Easiest reactions found, calculated (gas phase, no zero-point energy; products apart; ±3 kJ/mol)

# C=C(C(=O)C(C)O)N(N)C=O

| product | reaction energy (kJ/mol) | barrier (kJ/mol) | kind |
|---|---|---|---|
| CC(=O)/C(O)=C(\C)N(N)C=O | -32 | 221 |  |
| C=CC(=O)C(=C)N(N)C=O.O | 65 | 313 | loss of water |
| C/C(=C(\[O-])C(C)O)[N+](=N)C=O | 101 | 324 | [1,4] hydrogen shift |
| C=C(C=O)N(N)C=O.CC=O | 77 | 429 | loss of acetaldehyde |